Computed reactions and their energies (electronic energies, gas phase; relative to separate molecules; closed-shell steps only; ±0.6 kcal/mol)

reaction, reaction energy (kcal/mol)
N#C[C@]1(F)N=C[C@H]2SN21>>N#CC1(F)N=CC=[N+]1[S-]  -2
CCC1=CC(=O)NC1=O.S>>CCC1=CC(O)(S)NC1=O  4
CCC1=CC(=O)NC1=O.S>>CCC1=CC(=O)NC1(O)S  3
CCC1=CC(=O)NC1=O.S>>CCC1(S)CC(=O)NC1=O  -19
CN(C)CN=C=N.O=[N+]([O-])O>>CN(C)CN1ON(O)OC1=N  23
CN=C=N.c1cc[nH]c1>>CN(C#N)C1CC=CN1  -1
CN=C=N.c1cc[nH]c1>>CN=C=NC1CC=CN1  5
CN=C=N.c1cc[nH]c1>>C=NC(=N)C1CC=CN1  3
CN=C=N.c1cc[nH]c1>>CNC(=N)c1ccc[nH]1  -28
CN=C=N.c1cc[nH]c1>>C=NC(=N)C1C=CNC1  4